Calculated reactions, lowest barriers found (gas phase, no zero-point energy; products apart; closed-shell steps only; from a machine-learned potential, ±4 kJ/mol)

Reactions of CS(=O)N1C(=O)CC(=O)NC1=O
  C=S=O.O=C1CC(O)=NC(=O)N1   reaction energy 76 kJ/mol   barrier 153 kJ/mol
  C=S=O.O=C1CC(=O)NC(O)=N1   reaction energy 96 kJ/mol   barrier 158 kJ/mol
  CS(=O)n1c(O)cc(=O)[nH]c1=O   reaction energy 12 kJ/mol   barrier 160 kJ/mol
  CS(=O)N1C(=O)CC(O)=NC1=O   reaction energy 57 kJ/mol   barrier 199 kJ/mol
  C=S=O.O=C1CC(=O)NC(=O)N1   reaction energy 19 kJ/mol   barrier 230 kJ/mol

---

Reactions of O=CN1C(=O)CC(=O)NC1=O
  O=C1CC(O)=NC(=O)N1.[C-]#[O+]   reaction energy 34 kJ/mol   barrier 146 kJ/mol
  O=CN1C(=O)CC(=O)N=C1O   reaction energy 72 kJ/mol   barrier 200 kJ/mol
  O=CN1C(=O)CC(O)=NC1=O   reaction energy 56 kJ/mol   barrier 203 kJ/mol
  O=Cn1c(O)cc(=O)[nH]c1=O   reaction energy -7 kJ/mol   barrier 224 kJ/mol
  O=C=NC(=O)CC(=O)/N=C/O   reaction energy 102 kJ/mol   barrier 260 kJ/mol
  O=Cn1c(=O)cc(O)[nH]c1=O   reaction energy 36 kJ/mol   barrier 273 kJ/mol
  O=C=CC(=O)NC(=O)NC=O   reaction energy 98 kJ/mol   barrier 275 kJ/mol
  O=C=NC(=O)CC(=O)NC=O   reaction energy 67 kJ/mol   barrier 339 kJ/mol
  CC(=O)N(C=O)C(=O)N=C=O   reaction energy 70 kJ/mol   barrier 467 kJ/mol

---

Reactions of N#CCN1C(=O)CC(=O)NC1=O
  N#CCN1C(=O)CC(O)=NC1=O   reaction energy 55 kJ/mol   barrier 197 kJ/mol
  N#CCN(C(N)=O)C(=O)C=C=O   reaction energy 126 kJ/mol   barrier 308 kJ/mol
  N#CCNC(=O)NC(=O)C=C=O   reaction energy 148 kJ/mol   barrier 312 kJ/mol
  N=C1CN2C(=O)CC(=O)N=C2O1   reaction energy 81 kJ/mol   barrier 324 kJ/mol
  N#CCN(C(=N)O)C(=O)C=C=O   reaction energy 200 kJ/mol   barrier 373 kJ/mol
  CC(=O)N(CC#N)C(=O)N=C=O   reaction energy 84 kJ/mol   barrier 475 kJ/mol

---

Reactions of COc1ccc(N2C(=O)CC(=O)NC2=O)cc1
  COc1ccc(NC(=O)CC(=O)N=C=O)cc1   reaction energy 77 kJ/mol   barrier 353 kJ/mol
  COc1ccc(N(C(C)=O)C(=O)N=C=O)cc1   reaction energy 79 kJ/mol   barrier 471 kJ/mol

---

Reactions of CC(=O)NN1C(=O)CC(=O)NC1=O
  CC(=O)NN1C(=O)CC(O)=NC1=O   reaction energy 55 kJ/mol   barrier 198 kJ/mol
  CC(=O)NN1C(=O)CC(=O)N=C1O   reaction energy 76 kJ/mol   barrier 205 kJ/mol
  CC(=O)Nn1c(O)cc(=O)[nH]c1=O   reaction energy 29 kJ/mol   barrier 273 kJ/mol
  C=C=O.NN1C(=O)CC(=O)NC1=O   reaction energy 154 kJ/mol   barrier 315 kJ/mol

---

Reactions of O=C1CC(=O)N(c2ccc(Cl)cc2)C(=O)N1
  O=C1CC(O)=NC(=O)N1c1ccc(Cl)cc1   reaction energy 57 kJ/mol   barrier 198 kJ/mol
  O=C1CC(=O)N(c2ccc(Cl)cc2)C(O)=N1   reaction energy 76 kJ/mol   barrier 200 kJ/mol
  O=C=CC(=O)NC(=O)/N=C1/C=CC(Cl)=CC1   reaction energy 242 kJ/mol   barrier 336 kJ/mol
  O=C=NC(=O)CC(=O)Nc1ccc(Cl)cc1   reaction energy 70 kJ/mol   barrier 356 kJ/mol

---

Reactions of O=C1CC(=O)N(C(F)F)C(=O)N1
  O=C1CC(O)=NC(=O)N1C(F)F   reaction energy 55 kJ/mol   barrier 197 kJ/mol
  O=C1CC(=O)N(C(F)F)C(O)=N1   reaction energy 74 kJ/mol   barrier 202 kJ/mol
  O=c1cc(O)n(C(F)F)c(=O)[nH]1   reaction energy 33 kJ/mol   barrier 269 kJ/mol
  O=c1cc(O)[nH]c(=O)n1C(F)F   reaction energy 33 kJ/mol   barrier 275 kJ/mol
  O=C=CC(=O)NC(=O)NC(F)F   reaction energy 118 kJ/mol   barrier 287 kJ/mol
  NC(=O)N(C(=O)C=C=O)C(F)F   reaction energy 134 kJ/mol   barrier 305 kJ/mol
  N=C(O)N(C(=O)C=C=O)C(F)F   reaction energy 186 kJ/mol   barrier 364 kJ/mol
  CC(=O)N(C(=O)N=C=O)C(F)F   reaction energy 78 kJ/mol   barrier 470 kJ/mol

---

Reactions of O=C1CC(=O)N(c2ccncc2)C(=O)N1
  O=C1CC(O)=NC(=O)N1c1ccncc1   reaction energy 56 kJ/mol   barrier 198 kJ/mol
  O=C1CC(=O)N(c2ccncc2)C(O)=N1   reaction energy 76 kJ/mol   barrier 200 kJ/mol